Isomers, calculated energies in kcal/mol (electronic energies, gas phase; best shapes found; from a machine-learned potential, ±0.7 kcal/mol)

CSC(=O)/C=C(/C)O  0.0
CSC(=O)CC(C)=O  3.6
CS/C(O)=C/C(C)=O  6.9
CSC(=O)/C=C(\C)O  8.8
C=C(O)CC(=O)SC  12.8
COC(=S)CC(C)=O  17.6
C=C1CC(O)(SC)O1  37.1

NCC/C(N)=N/C=C\O  0.0
N=C(CCN)N/C=C\O  3.6
NC/C=C(/N)N/C=C\O  14.5
[NH-]/C(=C/CN)[NH2+]/C=C\O  53.5

COC1(N)[NH2+][B-]1(C)C(N)=O  0.0
COC1(N)[NH2+][B-]1(C)/N=C/O  8.2
COC1(N)[NH2+][B-]1(C)C(=N)O  15.6
COC1([NH3+])N[B-]1(C)C(=N)O  37.1

NSC(=O)[C@@H]1OCN[C@@H]1F  0.0
NSC(=O)COC/N=C/F  13.5
NSC1=COCNC(F)O1  18.5
C=N[C@@H](F)O[C@H](C=O)SN  26.1
C=N[C@@H](F)O[C@@H](C=O)SN  26.1
C=NC(F)O/C(=C\O)SN  27.5
NS/C(O)=C/OC/N=C/F  29.9

CC1NN(/C=N/O)C(=N)C1=O  0.0
CC1NN(CN=O)C(=N)C1=O  17.2
C/C=N/N(CN=O)C(=N)C=O  31.1
C=CC(=O)C(=N)N(N)CN=O  32.5
C[C@@H]1C(=O)[C@@]2(N)N(CN=O)N12  49.8

CS(=O)CC(=O)SCC(F)F  0.0
CS(=O)/C=C(\O)SCC(F)F  10.1
C[S+](O)/C=C(\[O-])SCC(F)F  12.0
[CH2-][S+](C)OC(=O)SCC(F)F  15.2
[CH2-][S+](O)CC(=O)SCC(F)F  29.2
[CH2-][S+]1CC(O)(SCC(F)F)O1  36.6